Computed reactions, easiest found (gas phase, no zero-point energy; reactants and products apart; closed-shell steps only)

CCC(NN)C(=O)CN
- CC/C(NN)=C(/O)CN: ΔE = 8.3 ± 0.6 kcal/mol, activation energy 50.9 ± 0.6 kcal/mol
- CC[C@@H]1N(N)[C@@]1(O)CN: ΔE = 18.4 ± 0.6 kcal/mol, activation energy 57.5 ± 0.6 kcal/mol
- CCC(=N)C(=O)CN.N: ΔE = -13.1 ± 0.6 kcal/mol, activation energy 62.3 ± 0.6 kcal/mol  (loss of ammonia)
- CCC(NN)/C(O)=C/N: ΔE = 7.2 ± 0.6 kcal/mol, activation energy 84.3 ± 0.6 kcal/mol  ([1,3] hydrogen shift)

O=C1CCC(CCl)N1
- OC1=NC(CCl)CC1: ΔE = 11.0 ± 0.6 kcal/mol, activation energy 51.8 ± 0.6 kcal/mol  ([1,3] hydrogen shift)
- C=C1CCC(=O)N1.Cl: ΔE = 13.5 ± 0.6 kcal/mol, activation energy 64.7 ± 0.6 kcal/mol  (loss of hydrogen chloride)
- OC1=CCC(CCl)N1: ΔE = 27.0 ± 0.6 kcal/mol, activation energy 78.1 ± 0.6 kcal/mol  ([1,3] hydrogen shift)
- NC(CCl)CC=C=O: ΔE = 35.8 ± 0.6 kcal/mol, activation energy 84.6 ± 0.6 kcal/mol
- CCl.O=C1CCC=N1: ΔE = 30.3 ± 0.6 kcal/mol, activation energy 91.1 ± 2.1 kcal/mol  (loss of chloromethane)
- NC(=O)C/C=C\CCl: ΔE = 14.7 ± 0.6 kcal/mol, activation energy 95.6 ± 0.6 kcal/mol
- CCC(CCl)N=C=O: ΔE = 11.5 ± 0.6 kcal/mol, activation energy 101.7 ± 0.6 kcal/mol

NC1=CO[C@@H]2O[C@H]12
- N/C(C=O)=C/C=O: ΔE = -27.8 ± 0.5 kcal/mol, activation energy 20.2 ± 0.5 kcal/mol
- NC1=COCC1=O: ΔE = -29.5 ± 0.5 kcal/mol, activation energy 40.2 ± 0.5 kcal/mol

NC/C(N)=C\CC#CO
- N=C(CN)C1C/C1=C\O: ΔE = -10.7 ± 0.6 kcal/mol, activation energy 47.6 ± 0.6 kcal/mol
- NC[C@@H](N)[C@H]1CC1=C=O: ΔE = -12.5 ± 0.6 kcal/mol, activation energy 49.5 ± 0.6 kcal/mol
- NC/C(N)=C\CC=C=O: ΔE = -30.4 ± 0.6 kcal/mol, activation energy 61.8 ± 0.6 kcal/mol

CO[SiH2]N.FC1CSC1=S
- CO[SiH2]NC(=S)SCCF: ΔE = -24.9 ± 0.7 kcal/mol, activation energy 71.8 ± 0.7 kcal/mol

COC(O)(CS)SC
- COC(=O)CS.CS: ΔE = -1.9 ± 0.6 kcal/mol, activation energy 37.4 ± 0.6 kcal/mol  (loss of methanethiol)
- CO.CSC(=O)CS: ΔE = 3.2 ± 0.6 kcal/mol, activation energy 41.7 ± 0.6 kcal/mol  (loss of methanol)
- CO/C(O)=C/S.CS: ΔE = 19.4 ± 0.6 kcal/mol, activation energy 47.8 ± 0.6 kcal/mol  (loss of methanethiol)
- CO/C(=C/S)SC.O: ΔE = 18.5 ± 0.6 kcal/mol, activation energy 62.6 ± 0.6 kcal/mol  (loss of water)